Isomers by computed energy, eV (gas phase, electronic energies; best shapes found; ±0.02 eV)

C=CC(=N)OC  0.00
C=CN[C]OC  1.44
CO[C]CC=N  2.53
CO[C@@]12C[C@@H]1N2  2.56
COC1=[NH+][CH-]C1  2.85

O=C1CC(F)=CC(F)C1  0.00
O=C[C@@H]1C[C@]1(F)/C=C/F  1.50
OCC1=CC1(F)/C=C/F  2.78
F/C=C/[C@@]1(F)C[C@@]12CO2  3.06

N=C(C=S)C(=O)Cl  0.00
N=CC(=S)C(=O)Cl  0.03
O=C(Cl)C1(S)C=N1  0.97
O=C(Cl)C12CN1S2  1.48
O=C(Cl)[C@@]12N[C@@H]1S2  1.51

CC(=O)/C(C#N)=C(/C)Br  0.00
C=C(Br)/C(C#N)=C(\C)O  0.24
CC(=O)C1=C(Br)CC1=N  0.84
C=C(Br)C(=C=N)C(C)=O  0.88
C=C(O)C(=C=N)C(=C)Br  1.55

C[C@@H](F)C[C@H]1O[SiH2]1  0.00
C[C@@H](F)C[C@@H]1O[SiH2]1  0.01
CC(F)CC(=O)[SiH3]  0.18
CC(F)/C=C(\O)[SiH3]  0.33
CC(F)/C=C(/O)[SiH3]  0.43
CC(F)CC(O)=[SiH2]  1.31

C/C(=N/O)C1(C)CC1  0.00
CC/C(C)=C(\C)N=O  0.17
C/C(=[NH+]/[O-])C1(C)CC1  0.45
C=C(NO)C1(C)CC1  0.57